Lowest calculated barriers found (electronic energies, gas phase; reactants and products apart; closed-shell steps only; machine-learned potential, ±3 kJ/mol)

From CN=[N+]=[N-].c1ccncc1
1. CN1N=N[C@@H]2C=CC=N[C@@H]21; activation energy 131 kJ/mol, energy change 8 kJ/mol
2. CN1N=N[C@@H]2C=NC=C[C@@H]21; activation energy 133 kJ/mol, energy change 24 kJ/mol
3. CN1N=N[C@@H]2C=CN=C[C@@H]21; activation energy 139 kJ/mol, energy change 25 kJ/mol
4. CN1N=N[C@@H]2N=CC=C[C@@H]21; activation energy 145 kJ/mol, energy change 23 kJ/mol
5. C/N=[N+]1/[N-][C@@H]2C=C[C@H]1N=C2; activation energy 223 kJ/mol, energy change 164 kJ/mol

From N#CC(=O)C1(Cl)NCO1
1. C=[NH+]C([O-])(Cl)C(=O)C#N; activation energy 141 kJ/mol, energy change -6 kJ/mol
2. N#CC1([O-])OC[NH+]=C1Cl; activation energy 146 kJ/mol, energy change 47 kJ/mol
3. N#C[C@@]1(O)N2CO[C@]21Cl; activation energy 281 kJ/mol, energy change 99 kJ/mol

From COCCS.CP(C)C
1. C.COCCSP(C)C; activation energy 317 kJ/mol, energy change -47 kJ/mol

From C=P.CC(C)CS
1. CPSCC(C)C; activation energy 129 kJ/mol, energy change -167 kJ/mol
2. CC(C)CSCP; activation energy 156 kJ/mol, energy change -97 kJ/mol
3. CPCC(C)CS; activation energy 304 kJ/mol, energy change -113 kJ/mol